Isomers, calculated energies in kcal/mol (gas phase, no zero-point energy; best shapes found; ±0.7 kcal/mol)

CC[SiH2]C(C)C(=O)C=O  0
CC[SiH2]/C(C)=C(\O)C=O  2
C=C([SiH2]CC)/C(O)=C\O  19
CC[SiH2]/C(C)=C1\OC1O  31
CC[SiH2][C@]1(C)C(=O)[C@@H]1O  32
CC[SiH2]C1(C)O/C1=C\O  41

C=NC(O)(CNC)NBO  0
CNCC1(O)NCBN1O  59
CNCC1(O)N(C)BN1O  64
BN(O)C(O)(CNC)N=C  84

C[C@H]1C[C@H](Cl)[C@H](C)NC1=N  0
C[C@@H]1C[C@H](Cl)[C@H](C)NC1=N  1
C[C@@H](C#N)C[C@H](Cl)[C@H](C)N  7
CC(=C=N)C[C@H](Cl)[C@H](C)N  34
C[C@H](N)[C@@H](Cl)C[C@]1(C)C=N1  49

CC1=C(Cl)CCCN1  0
CC(=N)C1(Cl)CCC1  15
C=N/C(C)=C(/Cl)CC  20